Loss of propene: 5 computed examples (gas phase, electronic energies; closed-shell steps only; machine-learned potential)

barrier in kcal/mol
CC(C)C(=O)C1=CS1>>C=CC.O=C=C1CS1  47.1 ± 0.6
C=CCC(C)(Br)CO>>C=C(Br)CO.C=CC  63.9 ± 0.6
CCCOCCCl>>C=CC.OCCCl  73.8 ± 0.5
C=CS/C=N/C(C)(C)/C=C/C>>C=CC.C=CS/C=N/C(=C)C  81.6 ± 2.1
C=CC(O)(CC)C(=C)C>>C=CC.C=CC(=O)CC  84.5 ± 0.4